Computed reactions, easiest found (gas phase, electronic energies; reactants and products apart; closed-shell steps only)

**COOCCN**

| product | reaction energy (kcal/mol) | barrier (kcal/mol) | kind |
|---|---|---|---|
| C=N.C=O.CO | -19.0 ± 0.4 | 38.5 ± 2.0 |  |


**COC1CN(O)C1**

| product | reaction energy (kcal/mol) | barrier (kcal/mol) | kind |
|---|---|---|---|
| C=COC.C=NO | 5.3 ± 0.5 | 54.6 ± 2.1 | retro-[2+2] cycloaddition |
| COC1C=NC1.O | -17.6 ± 0.5 | 62.4 ± 0.5 | loss of water |
| C=C(CNO)OC | -9.1 ± 0.5 | 66.7 ± 2.1 |  |
| CO[C@@H]1CN[C@H]1O | -33.2 ± 0.5 | 88.4 ± 0.5 |  |


**C=C=O.CC1N=CN=N1**

| product | reaction energy (kcal/mol) | barrier (kcal/mol) | kind |
|---|---|---|---|
| CC(=O)n1cnc(C)n1 | -63.6 ± 0.6 | 19.1 ± 0.6 | addition |
| C=C(O)n1cnc(C)n1 | -46.1 ± 0.6 | 32.8 ± 0.7 | addition |
| CC1N2CC(=O)N1C=N2 | -8.4 ± 0.6 | 38.1 ± 0.6 | [4+2] cycloaddition |
| CC1N2C=NN1C(=O)C2 | -6.4 ± 0.6 | 44.2 ± 0.6 | [4+2] cycloaddition |


**CC/C=C(\C)O/C(C)=C/S**

| product | reaction energy (kcal/mol) | barrier (kcal/mol) | kind |
|---|---|---|---|
| CC#CS.CCCC(C)=O | 17.4 ± 0.7 | 56.2 ± 0.7 |  |
| CC/C=C(\C)OC(C)C=S | 1.0 ± 0.7 | 63.2 ± 0.7 | [1,3] hydrogen shift |
| C/C(O)=C\S.C=C=CCC | 28.9 ± 0.7 | 78.4 ± 0.7 |  |
| C.C=CC(=C)O/C(C)=C/S | 19.7 ± 0.7 | 80.9 ± 2.1 | loss of methane |


**CC1(Br)CN1**

| product | reaction energy (kcal/mol) | barrier (kcal/mol) | kind |
|---|---|---|---|
| Br.CC1=NC1 | 23.3 ± 0.4 | 37.6 ± 0.4 | loss of hydrogen bromide |
| CC(=N)CBr | -18.0 ± 0.3 | 48.4 ± 0.4 |  |
| C/N=C(/C)Br | -17.6 ± 0.3 | 60.3 ± 0.3 |  |
| C=C(Br)CN | -8.7 ± 0.3 | 92.2 ± 0.4 |  |
| BrC1=NC1.C | 31.3 ± 0.3 | 107.6 ± 0.4 | loss of methane |


**N=C(O)NOP(F)C(O)O**

| product | reaction energy (kcal/mol) | barrier (kcal/mol) | kind |
|---|---|---|---|
| NC(=O)NOP(F)C(O)O | -14.3 ± 0.7 | 36.8 ± 0.7 | [1,3] hydrogen shift |
| N=C(O)NOP(F)C=O.O | 16.3 ± 0.7 | 47.1 ± 0.7 | loss of water |
| N=C=O.NOP(F)C(O)O | 6.1 ± 0.7 | 50.8 ± 0.7 | loss of isocyanic acid |
| N=C=NOP(F)C(O)O.O | 30.5 ± 0.7 | 63.1 ± 0.7 | loss of water |
| N#CNOP(F)C(O)O.O | 25.4 ± 0.7 | 72.0 ± 0.7 | loss of water |


**CC(O)C1(F)CC1**

| product | reaction energy (kcal/mol) | barrier (kcal/mol) | kind |
|---|---|---|---|
| C=C(CF)C(C)O | -4.5 ± 0.5 | 63.0 ± 0.5 |  |
| CCC(F)C(C)=O | -22.0 ± 0.5 | 68.5 ± 0.5 |  |
| C=CC1(F)CC1.O | 15.2 ± 0.5 | 71.4 ± 0.5 | loss of water |
| C/C=C(/F)C(C)O | -7.2 ± 0.5 | 72.4 ± 0.5 |  |
| CC(O)C1=CC1.F | 38.5 ± 0.5 | 73.5 ± 0.5 | loss of hydrogen fluoride |
| CC/C(F)=C(\C)O | -12.3 ± 0.5 | 76.7 ± 2.1 |  |
| C/C=C(\F)CCO | -7.9 ± 0.5 | 83.3 ± 0.5 |  |
| C.O=CC1(F)CC1 | 12.1 ± 0.5 | 88.2 ± 0.5 | loss of methane |
| CC=O.FC1CC1 | 18.0 ± 0.5 | 90.7 ± 0.5 | loss of acetaldehyde |


**NC1(S)CSCN1O**

| product | reaction energy (kcal/mol) | barrier (kcal/mol) | kind |
|---|---|---|---|
| NC(=S)CSCNO | -2.6 ± 0.6 | 30.1 ± 0.6 |  |
| [NH3+]C1([S-])CSCN1O | 16.8 ± 0.6 | 31.9 ± 0.6 | [1,3] hydrogen shift |
| NC1(O)CSCN1S | -27.6 ± 0.6 | 47.0 ± 0.6 |  |
| N=C1CSCN1O.S | 10.0 ± 0.6 | 50.0 ± 0.6 | loss of hydrogen sulfide |
| NC1(S)CSC=N1.O | -30.3 ± 0.6 | 53.9 ± 0.6 | loss of water |
| [CH2-][S+]1CC(N)(S)NO1 | 43.2 ± 0.6 | 101.0 ± 0.6 |  |